Calculated reactions, lowest barriers found (gas phase, no zero-point energy; relative to the pair in contact; products in contact; closed-shell steps only; from a machine-learned potential, ±3 kJ/mol)

From C=[N+](C)C.COc1ccc(C=O)cc1
1. C=[N+](C)C(OC)c1ccc(OC)cc1; barrier 299 kJ/mol   reaction energy +37 kJ/mol
From O.O=S(=O)(Cl)/C=C/[O-]
1. Cl.O=S(=O)(O)/C=C/[O-]; barrier 87 kJ/mol   reaction energy +26 kJ/mol